Easiest calculated reactions found for CC(=O)OC1=CC(=O)OC1=O, by partner (electronic energies, gas phase; relative to separate molecules; ±4 kJ/mol)

- formonitrile oxide → CC(=O)O[C@@]12ON=C[C@@H]1C(=O)OC2=O (barrier 45 kJ/mol, reaction energy -177 kJ/mol)
- methylborane → CBOC(=O)/C(=C\C=O)OC(C)=O (barrier 65 kJ/mol, reaction energy -146 kJ/mol)
- hydrogen chloride → CC(=O)OC1=CC(O)(Cl)OC1=O (barrier 116 kJ/mol, reaction energy +9 kJ/mol)
- hydrazine → CC(=O)OC1=CC(O)(NN)OC1=O (barrier 125 kJ/mol, reaction energy -31 kJ/mol)
- isoprene → C=CC(=C)CC1(O)C=C(OC(C)=O)C(=O)O1 (barrier 140 kJ/mol, reaction energy -19 kJ/mol)
- hydrogen fluoride → CC(=O)O/C(=C/C(=O)F)C(=O)O (barrier 153 kJ/mol, reaction energy -5 kJ/mol)